Substituent effects on [R]C(C=C)S(C)=O ([1,3] hydrogen shift), calculated (electronic energies, gas phase; closed-shell steps only; lowest routes found; machine-learned potential, ±0.6 kcal/mol)

R = fluoromethyl: C=CC(CF)S(C)=O → C/C=C(\CF)S(C)=O

| R | barrier (kcal/mol) | reaction energy (kcal/mol) |
|---|---|---|
| formyl | 73.9 | -6.3 |
| silyl | 75.5 | -3.8 |
| carboxy | 79.7 | -2.3 |
| dihydroxyboryl | 82.6 | +0.8 |
| fluoromethyl | 85.9 | -1.8 |
| benzyl | 88.0 | -1.9 |